Computed reactions and their energies (gas phase, electronic energies; relative to the pair in contact; products in contact; from a machine-learned potential, ±0.9 kcal/mol)

reaction, reaction energy (kcal/mol)
C=[N+]([O-])[O-].O=C=NCS>>C=[N+]([O-])O.O=C=NC[S-]  -3
C=[N+]([O-])[O-].O=C=NCS>>O=[N+]([O-])C/C([O-])=N\CS  -4
C=[N+]([O-])[O-].O=C=NCS>>O=C=NCC[N+](=O)[O-].[SH-]  -12
C=[N+]([O-])[O-].COC/C=C\C(=O)OC>>COCC(/C=C(\[O-])OC)C[N+](=O)[O-]  -12
C=[N+]([O-])[O-].COC/C=C\C(=O)OC>>C=[N+]([O-])OC(/C=C(/[O-])OC)COC  13
C=[N+]([O-])[O-].COC/C=C\C(=O)OC>>C=[N+]([O-])O.CO/C=C/C=C(\[O-])OC  13
C=[N+]([O-])[O-].COC/C=C\C(=O)OC>>C=N[O-].COC[C@H]1O[C@H]1C(=O)OC  6
C=[N+]([O-])[O-].COC/C=C\C(=O)OC>>CO/C([O-])=C/C(CC[N+](=O)[O-])OC  -17
C=[N+]([O-])[O-].COC/C=C\C(=O)OC>>C=[N+]([O-])OCC(/C=C(\[O-])OC)OC  11